Calculated reaction energies (gas phase, no zero-point energy; ±0.6 kcal/mol)

CC1=C(S)NCOC1
* CC1=C([S-])[NH2+]COC1, ΔE 19.4 kcal/mol
* CC1COCNC1=S, ΔE -11.1 kcal/mol
* C=N/C(S)=C(/C)CO, ΔE 13.3 kcal/mol
* CC1=C([SH2+])[N-]COC1, ΔE 68.8 kcal/mol